Isomers by computed energy, kcal/mol (electronic energies, gas phase; best shapes found; ±0.6 kcal/mol)

C=C(CF)C1=NCC1C  0.0
FC[C@H]1CC[C@@H]2CN=C12  1.9
C=N/C(=C/C)C(=C)CF  3.1
C/C(CF)=C1\N=CC1C  3.4

C=C(CO)CC(=O)/N=C\C  0.0
C=C1CON(CC)C(=O)C1  18.9
C=C1C=C(O)N(CC)OC1  35.5
C=C(C=C=O)CONCC  48.5
C=C1[CH-]O[NH+](CC)C(=O)C1  93.6

NN(C(=O)O)C(=O)CO  0.0
N/N=C(\O)COC(=O)O  3.0
NN1C(=O)COC1(O)O  5.0
N/N=C(\O)OCC(=O)O  10.6
[NH3+]/N=C(\[O-])COC(=O)O  12.8
NN1C(O)=COC1(O)O  31.3

O=C(O)C1(Br)CC[SiH2]O1  0.0
O[C@H]1O[SiH2][C@H]2C[C@]1(Br)O2  39.0
O=C[C@]1(Br)C[C@H]([SiH2]O)O1  40.0
O=C(O)[C@]1(Br)C[C@H]([SiH3])O1  59.7

C[C@H]1N[C@H](O)CO1  0.0
C/C=N/C(O)CO  7.7
CC(N)OCC=O  9.0
C=CNC(O)CO  12.7

C=C(C)/C=N/C(C)C  0.0
CC1CC(C(C)C)=N1  5.7
CC(C)=C=NC(C)C  10.7

CC1=C(N)C(=O)NC1  0.0
CC1=C(N)C(O)=NC1  13.4
Cc1c[nH]c(O)c1N  16.1
C/C(=C\N)CN=C=O  20.0
CC1CN=C([O-])C1=[NH2+]  35.5

CN1CCN=CC1(C)F  0.0
C=NCCN/C=C(\C)F  22.1
CN1CCN[C@H]2C[C@]21F  22.1
C[NH+]1CC=N[CH-]C1(C)F  49.8

CC(C)N=C=C(F)S  0.0
C[C@H]1C[C@H](F)[C]N1S  15.1
CC(C)[N+]([S-])=C=CF  25.1
CC(C)N(S)C#CF  37.9

O=C1NC/C1=C/CO  0.0
O=C1NCC12CCO2  9.5
O=C1NC12CCOC2  18.3